Lowest calculated barriers found (electronic energies, gas phase; products apart; closed-shell steps only; machine-learned potential, ±0.7 kcal/mol)

O=C(O)CC1NC(=O)NC1=O
1. O=C(O)CC1NC(O)=NC1=O; Ea = 54.4 kcal/mol, ΔE +17.4 kcal/mol
2. O=C(O)CC1N=C(O)NC1=O; Ea = 57.2 kcal/mol, ΔE +16.4 kcal/mol
3. O=C1N=C2OC(O)(O)CC2N1; Ea = 60.4 kcal/mol, ΔE +36.0 kcal/mol
4. O=C(O)CC1NC(=O)N=C1O; Ea = 61.4 kcal/mol, ΔE +19.2 kcal/mol
5. O=C1NC(=O)N2C1CC2(O)O; Ea = 62.0 kcal/mol, ΔE +33.1 kcal/mol
6. O.O=C=CC1NC(=O)NC1=O; Ea = 81.0 kcal/mol, ΔE +41.7 kcal/mol
7. CC1NC(=O)NC1=O.O=C=O; Ea = 81.2 kcal/mol, ΔE -3.9 kcal/mol
8. NC(=O)C(CC(=O)O)N=C=O; Ea = 86.2 kcal/mol, ΔE +18.6 kcal/mol
9. NC(CC(=O)O)C(=O)N=C=O; Ea = 88.6 kcal/mol, ΔE +26.2 kcal/mol

* * *

C=CC1NC(=O)NC1=O
1. C=CC1NC(O)=NC1=O; Ea = 55.3 kcal/mol, ΔE +18.0 kcal/mol
2. C=CC1N=C(O)NC1=O; Ea = 57.0 kcal/mol, ΔE +15.8 kcal/mol
3. C=CC1NC(=O)N=C1O; Ea = 57.2 kcal/mol, ΔE +15.9 kcal/mol
4. C=C[C@@]12NC(=O)N[C@@H]1O2; Ea = 60.5 kcal/mol, ΔE +33.0 kcal/mol
5. C[C@@H]1N[C@@H]1C(=O)N=C=O; Ea = 79.0 kcal/mol, ΔE +32.5 kcal/mol
6. C=CC(N=C=O)C(N)=O; Ea = 81.8 kcal/mol, ΔE +16.0 kcal/mol
7. C=CC(N)C(=O)N=C=O; Ea = 88.3 kcal/mol, ΔE +26.5 kcal/mol
8. C=CC(N=C=O)C(=N)O; Ea = 88.7 kcal/mol, ΔE +28.6 kcal/mol
9. C=C=CC(=O)NC(=N)O; Ea = 99.7 kcal/mol, ΔE +36.4 kcal/mol
10. C=CCNC(=O)N=C=O; Ea = 108.8 kcal/mol, ΔE +15.1 kcal/mol

* * *

O=C1NC(=O)C(c2ccccc2)N1
1. O=C1NC(O)=NC1c1ccccc1; Ea = 56.3 kcal/mol, ΔE +16.1 kcal/mol
2. O=C1N=C(O)C(c2ccccc2)N1; Ea = 57.0 kcal/mol, ΔE +15.6 kcal/mol
3. O=C=NC(=O)NCc1ccccc1; Ea = 107.2 kcal/mol, ΔE +14.8 kcal/mol

* * *

O=C1NC(=O)C(Br)N1
1. Br.O=C1C=NC(=O)N1; Ea = 42.2 kcal/mol, ΔE +27.3 kcal/mol
2. O=C1NC(O)=NC1Br; Ea = 56.6 kcal/mol, ΔE +16.6 kcal/mol
3. O=C1N=C(O)C(Br)N1; Ea = 57.9 kcal/mol, ΔE +15.3 kcal/mol
4. NC(=O)C(Br)N=C=O; Ea = 86.5 kcal/mol, ΔE +15.8 kcal/mol
5. NC(Br)C(=O)N=C=O; Ea = 89.9 kcal/mol, ΔE +21.1 kcal/mol
6. NC(=O)NC(Br)=C=O; Ea = 92.6 kcal/mol, ΔE +38.5 kcal/mol
7. N=C1OC1Br.N=C=O; Ea = 92.9 kcal/mol, ΔE +73.8 kcal/mol

* * *

O=C1NC(=O)C(B(O)O)N1
1. O=C1N=C(O)NC1B(O)O; Ea = 53.5 kcal/mol, ΔE +16.0 kcal/mol
2. O=C1NC(O)=NC1B(O)O; Ea = 58.2 kcal/mol, ΔE +16.2 kcal/mol
3. O=C1N=C(O)C(B(O)O)N1; Ea = 58.8 kcal/mol, ΔE +18.9 kcal/mol
4. NC(=O)C(N=C=O)B(O)O; Ea = 77.1 kcal/mol, ΔE +13.9 kcal/mol
5. NC(=O)NC(=C=O)B(O)O; Ea = 84.0 kcal/mol, ΔE +29.4 kcal/mol
6. NC(B(O)O)C(=O)N=C=O; Ea = 86.9 kcal/mol, ΔE +24.9 kcal/mol
7. O=C=NC(=O)NCB(O)O; Ea = 113.6 kcal/mol, ΔE +19.8 kcal/mol

* * *

Nc1ccc(C2NC(=O)NC2=O)cc1
1. Nc1ccc([C@@]23NC(=O)N[C@@H]2O3)cc1; Ea = 57.8 kcal/mol, ΔE +32.3 kcal/mol
2. NC(=O)C(N=C=O)c1ccc(N)cc1; Ea = 83.0 kcal/mol, ΔE +16.2 kcal/mol
3. Nc1ccc(CNC(=O)N=C=O)cc1; Ea = 106.7 kcal/mol, ΔE +15.2 kcal/mol